Lowest calculated barriers found (gas phase, electronic energies; relative to separate molecules; machine-learned potential, ±0.8 kcal/mol)

reaction, barrier, reaction energy (kcal/mol)
C=P(C)(C)C.N#CCC=C=O>>CP(C)(C)(C)C(C#N)C=C=O,15,-5